N#Cc1ccc(CC(=O)F)cc1 with 9 partners: lowest calculated barriers found (gas phase, electronic energies; reactants and products apart; closed-shell steps only; ±4 kJ/mol)

barrier and reaction energy in kJ/mol
nitrone → CN1COC(F)(Cc2ccc(C#N)cc2)O1   21   -74
methylamine → CNC(=O)Cc1ccc(C#N)cc1.F   73   -56
vinyl alcohol → N=C(CC=O)c1ccc(CC(=O)F)cc1   103   -64
methanol → COC(=O)Cc1ccc(C#N)cc1.F   111   -46
hydrogen bromide → N=C(Br)c1ccc(CC(=O)F)cc1   128   -24
water → F.N#Cc1ccc(CC(=O)O)cc1   140   -27
silane → N#Cc1ccc(CC(F)O[SiH3])cc1   156   -136
hydrogen cyanide → N#Cc1ccc(/C=C(\F)OC=N)cc1   176   56
hydrazine → N=C(NN)c1ccc(CC(=O)F)cc1   206   -71